Calculated reaction path (gas phase, electronic energies; ±0.7 kcal/mol)

COC[C@H]1CN[C@@H](N)C1 → COCC(CN)CC=N

23
reactant, positions in Å
C -2.02 -2.68 0.23
O -1.19 -1.54 0.33
C -1.10 -0.86 -0.90
C -0.20 0.34 -0.75
C -0.67 1.37 0.28
N 0.52 2.16 0.63
C 1.73 1.40 0.24
N 2.72 1.23 1.28
C 1.21 0.04 -0.24
H -1.63 -3.39 -0.51
H -2.05 -3.15 1.20
H -3.04 -2.40 -0.07
H -2.10 -0.55 -1.23
H -0.70 -1.54 -1.67
H -0.13 0.82 -1.73
H -1.06 0.85 1.16
H -1.46 2.02 -0.10
H 0.50 3.05 0.16
H 2.23 1.92 -0.59
H 2.27 0.81 2.09
H 3.05 2.14 1.58
H 1.14 -0.64 0.61
H 1.86 -0.40 -0.98

23
transition state, 53.5 kcal/mol above the reactant
C -1.96 -2.73 0.19
O -1.18 -1.56 0.32
C -1.11 -0.84 -0.89
C -0.19 0.35 -0.71
C -0.63 1.28 0.42
N 0.59 2.03 0.76
C 1.88 1.30 0.17
N 2.63 1.21 1.36
C 1.24 0.01 -0.32
H -1.53 -3.41 -0.56
H -1.97 -3.22 1.15
H -2.98 -2.49 -0.11
H -2.11 -0.51 -1.19
H -0.72 -1.49 -1.69
H -0.19 0.91 -1.65
H -0.94 0.70 1.29
H -1.45 1.95 0.14
H 0.56 3.02 0.53
H 2.28 1.91 -0.65
H 1.27 1.81 1.71
H 3.35 1.93 1.38
H 1.25 -0.70 0.51
H 1.82 -0.42 -1.14

23
product, 10.0 kcal/mol relative to the reactant
C -2.06 -2.59 -0.10
O -1.17 -1.55 0.21
C -0.99 -0.67 -0.88
C -0.02 0.42 -0.47
C -0.54 1.19 0.74
N 0.08 2.51 0.80
C 2.42 0.82 0.15
N 3.15 0.64 1.18
C 1.37 -0.18 -0.23
H -1.69 -3.19 -0.94
H -2.13 -3.23 0.78
H -3.05 -2.21 -0.35
H -1.96 -0.24 -1.16
H -0.61 -1.23 -1.74
H 0.03 1.12 -1.32
H -0.27 0.65 1.64
H -1.63 1.23 0.70
H -0.36 3.13 0.13
H 2.54 1.68 -0.51
H -0.05 2.93 1.71
H 3.82 1.39 1.27
H 1.32 -0.93 0.55
H 1.70 -0.67 -1.15

Bond lengths, start to saddle to product (Å; atoms in order): N6–C7 1.48, 1.59, 2.96; N8–H20 1.01, 1.52, 3.97; N6–H20 2.65, 1.19, 1.01


C=C=C1C[C@H](C)PC[C@H]1C → C=CPCC(C)C(=C)C=C

25
reactant, positions in Å
C -1.98 1.03 2.20
C -1.30 0.46 1.24
C -0.62 -0.10 0.27
C 0.44 -1.13 0.53
C 1.85 -0.52 0.35
C 2.29 0.23 1.60
P 1.98 0.60 -1.13
C 0.43 0.09 -2.00
C -0.85 0.28 -1.18
C -2.00 -0.52 -1.78
H -2.94 0.62 2.52
H -1.62 1.91 2.71
H 0.35 -1.53 1.54
H 0.31 -1.96 -0.16
H 2.55 -1.34 0.16
H 1.55 0.98 1.87
H 3.25 0.74 1.44
H 2.41 -0.46 2.44
H 1.42 1.74 -0.51
H 0.36 0.63 -2.95
H 0.56 -0.96 -2.27
H -1.11 1.34 -1.21
H -1.80 -1.59 -1.72
H -2.93 -0.32 -1.25
H -2.14 -0.27 -2.83

25
transition state, 53.8 kcal/mol above the reactant
C -1.53 1.34 2.03
C -0.58 0.62 1.40
C -0.56 -0.29 0.33
C 0.44 -1.32 0.49
C 1.90 -0.51 0.38
C 2.20 0.25 1.58
P 1.97 0.50 -1.17
C 0.37 0.01 -1.97
C -0.88 0.15 -1.08
C -2.05 -0.62 -1.67
H -2.58 1.17 1.84
H -1.26 2.08 2.76
H 0.45 -1.80 1.46
H 0.45 -2.07 -0.30
H 2.58 -1.36 0.29
H 0.52 0.72 1.79
H 2.46 1.30 1.52
H 2.50 -0.27 2.48
H 1.48 1.70 -0.59
H 0.26 0.61 -2.88
H 0.49 -1.02 -2.30
H -1.14 1.21 -1.04
H -1.84 -1.69 -1.69
H -2.96 -0.46 -1.09
H -2.25 -0.30 -2.70

25
product, 10.5 kcal/mol relative to the reactant
C -0.93 1.67 1.66
C -0.70 0.35 1.67
C -0.64 -0.55 0.52
C -0.39 -1.85 0.73
C 2.46 0.03 0.09
C 2.72 0.74 1.20
P 1.87 0.72 -1.47
C 0.32 -0.23 -1.81
C -0.88 -0.03 -0.88
C -2.13 -0.67 -1.49
H -1.10 2.22 0.75
H -0.94 2.23 2.58
H -0.23 -2.23 1.73
H -0.34 -2.57 -0.08
H 2.74 -1.02 0.07
H -0.53 -0.13 2.63
H 2.47 1.79 1.27
H 3.19 0.29 2.06
H 1.29 1.89 -0.95
H 0.03 0.04 -2.83
H 0.60 -1.29 -1.85
H -1.06 1.05 -0.82
H -1.99 -1.74 -1.62
H -2.99 -0.52 -0.84
H -2.36 -0.23 -2.46

Changing bonds at start, saddle and product (Å; atoms numbered as listed): C4–C5 1.54, 1.67, 3.49; C6–H16 1.09, 1.75, 3.66; C2–H16 2.96, 1.18, 1.08


FC(F)(F)C1CSCS1 → [CH2-][S+]1SCC1C(F)(F)F ([1,2] shift of a group)

14
reactant, positions in Å
C -0.00 1.48 -1.57
S -0.87 0.02 -2.13
C -0.26 -0.93 -0.73
C -0.45 -0.12 0.56
S -0.32 1.67 0.20
C 0.57 -0.53 1.60
F 0.44 -1.84 1.88
F 1.83 -0.34 1.20
F 0.40 0.14 2.74
H -0.41 2.36 -2.08
H 1.06 1.40 -1.77
H 0.79 -1.16 -0.88
H -0.82 -1.87 -0.68
H -1.43 -0.30 0.99

14
transition state, 69.2 kcal/mol above the reactant
C 0.68 1.86 -1.08
S -1.72 -0.72 -2.06
C -0.46 -1.00 -0.82
C -0.58 -0.11 0.41
S -0.55 1.67 0.08
C 0.46 -0.50 1.45
F 0.33 -1.80 1.77
F 1.71 -0.34 1.01
F 0.33 0.19 2.57
H 0.98 2.87 -1.27
H 0.94 1.08 -1.78
H 0.53 -0.91 -1.28
H -0.56 -2.05 -0.52
H -1.55 -0.27 0.88

14
product, 48.9 kcal/mol relative to the reactant
C 0.65 2.01 -0.63
S -1.81 -0.17 -1.90
C -0.63 -1.16 -0.93
C -0.56 -0.31 0.32
S -0.83 1.37 -0.34
C 0.64 -0.52 1.22
F 0.58 -1.75 1.75
F 1.81 -0.43 0.57
F 0.67 0.35 2.23
H 0.63 3.05 -0.89
H 1.51 1.41 -0.86
H 0.34 -1.23 -1.42
H -1.01 -2.16 -0.73
H -1.44 -0.47 0.94

Changing bonds at start, saddle and product (Å; atoms numbered as listed): C1–S2 1.79, 3.66, 3.51; S2–S5 2.91, 3.42, 2.40